Loss of ethylene, calculated (gas phase, electronic energies; closed-shell steps only; machine-learned potential)

(barrier; kJ/mol)
CCO/C(C)=C(\Cl)C(C)SC → C=C.CS[C@@H](C)[C@H](Cl)C(C)=O: 195 ± 3
CCC/N=C1\C=C(C)OC1C → C=C.C=N[C@@H]1C=C(C)O[C@H]1C: 278 ± 3
CCC(C)C(C)=C=C=S → C/C=C(/C)C=C=S.C=C: 230 ± 3
C=CC(F)CSCC → C=C.C=CC(F)CS: 297 ± 3
CCCC(O)=C=NCC → C=C.CCCC(O)C#N: 150 ± 3
CCn1cccc1OC → C=C.COc1ccc[nH]1: 372 ± 3
C=C=C(C#CC)CC → C=C.CC#CC#CC: 234 ± 2
C=C=C(CC)C(S)S → C=C.CC#CC(S)S: 244 ± 2
CCOC(=O)COC(C)S → C=C.CC(S)OCC(=O)O: 234 ± 3
C=C=C(CC)N(C)OC → C=C.CC#CN(C)OC: 250 ± 3
CCC(=C=O)C1([SiH3])CC1 → C=C.OC#CC1([SiH3])CC1: 295 ± 3
C/C=C/C(Cl)(CC)CNC → C=C.CC/C=C(/Cl)CNC: 283 ± 3